Computed barriers and reaction energies (gas phase, no zero-point energy; relative to separate molecules; products apart, ions in contact; closed-shell steps only; from a machine-learned potential)

O[C:1](CC(F)F)=[O:2].[SiH4:3]>>O[CH:1](CC(F)F)[O:2][SiH3:3]
broken Si3–H4; formed C1–H4, O2–Si3
barrier 44.5 ± 0.6 kcal/mol, ΔE = -24.4 ± 0.6 kcal/mol

O=C(O)C[CH:1](F)[F:2].[SiH4:3]>>O=C(O)C[CH2:1]F.[F:2][SiH3:3]
broken C1–F2, Si3–H4; formed C1–H4, F2–Si3
barrier 73.4 ± 0.6 kcal/mol, ΔE = -41.7 ± 0.6 kcal/mol

O=C(O)C[CH:1](F)F.[SiH4:2]>>O=C(O)C[C:1](F)(F)[SiH3:2].[H:3][H:4]
broken C1–H3, Si2–H4; formed C1–Si2, H3–H4
barrier 80.8 ± 0.6 kcal/mol, ΔE = +13.7 ± 0.6 kcal/mol

O=C(O)CC[OH:1].[SiH4:2]>>O=C(O)CC[O:1][SiH3:2].[H:3][H:4]
broken O1–H3, Si2–H4; formed O1–Si2, H3–H4
barrier 39.7 ± 0.5 kcal/mol, ΔE = -14.4 ± 0.5 kcal/mol

O=[C:1](CCO)[OH:2].[SiH4:3]>>O=[CH:1]CCO.[OH:2][SiH3:3]
broken C1–O2, Si3–H4; formed C1–H4, O2–Si3
barrier 48.1 ± 0.5 kcal/mol, ΔE = -12.2 ± 0.5 kcal/mol

O=C(O)C[B:1](O)[OH:2].[SiH4:3]>>O=C(O)C[BH:1]O.[OH:2][SiH3:3]
broken B1–O2, Si3–H4; formed B1–H4, O2–Si3
barrier 32.7 ± 0.6 kcal/mol, ΔE = +13.2 ± 0.6 kcal/mol

O=C(O)CB(O)[OH:1].[SiH4:2]>>O=C(O)CB(O)[O:1][SiH3:2].[H:3][H:4]
broken O1–H3, Si2–H4; formed O1–Si2, H3–H4
barrier 45.3 ± 0.6 kcal/mol, ΔE = -16.5 ± 0.6 kcal/mol

OB(O)C[C:1](O)=[O:2].[SiH4:3]>>OB(O)C[CH:1](O)[O:2][SiH3:3]
broken Si3–H4; formed C1–H4, O2–Si3
barrier 46.0 ± 0.6 kcal/mol, ΔE = -20.1 ± 0.6 kcal/mol

O=C(CB(O)O)[OH:1].[SiH4:2]>>O=C(CB(O)O)[O:1][SiH3:2].[H:3][H:4]
broken O1–H3, Si2–H4; formed O1–Si2, H3–H4
barrier 52.7 ± 0.6 kcal/mol, ΔE = -14.8 ± 0.6 kcal/mol

C[CH2:3][CH2:1][C:2](=O)O.C[N:4](C)C>>C[CH2:3][C:2]([O-])(O)[CH2:1][N+:4](C)(C)C
broken C1–C3; formed C1–N4, C2–C3
barrier 73.8 ± 0.7 kcal/mol, ΔE = +37.1 ± 0.7 kcal/mol

CN(C)C.O=[C:2]([CH3:1])[OH:3]>>CN(C)C.O=[C:2]=[O:3].[CH4:1]
broken C1–C2, O3–H4; formed C1–H4
barrier 43.7 ± 0.6 kcal/mol, ΔE = -6.8 ± 0.6 kcal/mol

CN(C)[CH3:3].C[C:1](O)=[O:2]>>CN(C)[CH2:3][C:1](C)(O)[OH:2]
broken C3–H4; formed C1–C3, O2–H4
barrier 81.3 ± 0.6 kcal/mol, ΔE = -1.7 ± 0.6 kcal/mol

CN(C)[CH3:3].C[C:1](=O)[OH:2]>>CN(C)[CH2:3][C:1](C)=O.[OH2:2]
broken C1–O2, C3–H4; formed C1–C3, O2–H4
barrier 83.0 ± 0.6 kcal/mol, ΔE = +9.6 ± 0.6 kcal/mol

C[C:1](=O)[OH:2].C[N:3](C)[CH3:4]>>C[C:1](=O)[N:3](C)C.[OH:2][CH3:4]
broken C1–O2, N3–C4; formed C1–N3, O2–C4
barrier 91.7 ± 0.6 kcal/mol, ΔE = +6.1 ± 0.6 kcal/mol

CC(=O)N[CH2:1]C(=O)O.C[N:2](C)C>>CC(=O)N/[CH:1]=C(\[O-])O.C[NH+:2](C)C
broken C1–H3; formed H3–N2
barrier 35.2 ± 0.8 kcal/mol, ΔE = +19.1 ± 0.8 kcal/mol

CC(=O)NC[C:1](=O)[OH:2].CN(C)[CH3:3]>>CC(=O)NC[C:1](=O)[CH2:3]N(C)C.[OH2:2]
broken C1–O2, C3–H4; formed C1–C3, O2–H4
barrier 76.7 ± 0.8 kcal/mol, ΔE = +7.6 ± 0.8 kcal/mol

C[N:4](C)[CH3:3].O=C(O)CC[C:1](O)=[O:2]>>C[N:4](C)[C:1](O)(CCC(=O)O)[O:2][CH3:3]
broken C3–N4; formed C1–N4, O2–C3
barrier 69.5 ± 0.8 kcal/mol, ΔE = +6.8 ± 0.8 kcal/mol

C[N:4](C)[CH3:3].O=C(O)CC[C:1](=O)[OH:2]>>C[N:4](C)[C:1](=O)CCC(=O)O.[OH:2][CH3:3]
broken C1–O2, C3–N4; formed C1–N4, O2–C3
barrier 84.9 ± 0.8 kcal/mol, ΔE = +3.6 ± 0.8 kcal/mol

C[P:3](C)[CH3:4].O=C(O)C[CH:1]=[CH2:2]>>C[P:3](C)[CH:1](CC(=O)O)[CH2:2][CH3:4]
broken P3–C4; formed C1–P3, C2–C4
barrier 68.2 ± 2.2 kcal/mol, ΔE = -22.3 ± 0.7 kcal/mol

C=CC[C:1](O)=[O:2].CP(C)[CH3:3]>>C=CC[C:1](O)([OH:2])[CH2:3]P(C)C
broken C3–H4; formed C1–C3, O2–H4
barrier 80.6 ± 0.7 kcal/mol, ΔE = +0.4 ± 0.7 kcal/mol

CP(C)[CH3:3].O=C(O)C[CH:1]=[CH2:2]>>CP(C)[CH2:3][CH2:2][CH2:1]CC(=O)O
broken C3–H4; formed C1–H4, C2–C3
barrier 91.0 ± 0.8 kcal/mol, ΔE = -23.8 ± 0.7 kcal/mol

C=CC[C:1](=O)[OH:2].C[P:4](C)[CH3:3]>>C=CC[C:1](=O)[CH3:3].C[P:4](C)[OH:2]
broken C1–O2, C3–P4; formed C1–C3, O2–P4
barrier 99.7 ± 0.7 kcal/mol, ΔE = +1.6 ± 0.7 kcal/mol